Loss of hydrogen cyanide, calculated reaction energy (gas phase, electronic energies; products apart; closed-shell steps only; machine-learned potential, ±2 kJ/mol)

reaction energy in kJ/mol
C=NC(N)=C=C=O>>C#N.NC#CC=O  +96
C=CN(N=C)C(=C)NC>>C#N.C=C(/N=C\C)NC  -70
C=C=C=CC(C)(F)N=C>>C#N.C=C=C/C=C(\C)F  -19
CC(CCl)CCC=N>>C#N.CCC(C)CCl  +35